Substitution at carbon, calculated reaction energy and barrier (electronic energies, gas phase; relative to separate molecules; products apart, ions in contact; closed-shell steps only; machine-learned potential)

(reaction energy, barrier; kcal/mol)
C=[N+]=[N-].CBr>>N#N.[CH2-][Br+]C  18.9 ± 0.4  30.1 ± 0.4
COCBr.NN>>COC[NH2+]N.[Br-]  -15.4 ± 0.5  28.5 ± 0.4
N#CCBr.NO>>N#CC[NH2+]O.[Br-]  -10.7 ± 0.5  46.5 ± 0.4
C=[N+]=[N-].NCBr>>N#N.[CH2-][NH2+]CBr  2.6 ± 0.4  27.9 ± 0.4
[SiH3]CBr.c1cc[nH]c1>>[Br-].[SiH3]CC1C=CC=[NH+]1  -1.0 ± 0.6  51.2 ± 0.6
COCBr.NO>>COC[NH2+]O.[Br-]  -13.7 ± 0.5  38.1 ± 0.4
NN.O=C(O)CCBr>>N[NH2+]CCC(=O)O.[Br-]  -14.2 ± 0.6  25.1 ± 0.6
C=[N+](C)[O-].CBr>>CC[N+](C)=O.[Br-]  22.5 ± 2.0  53.6 ± 0.5
ClCCBr.NO>>O[NH2+]CCCl.[Br-]  -15.3 ± 0.5  51.2 ± 0.4
C=C(C)CBr.NN>>C=C(C)C[NH2+]N.[Br-]  -15.0 ± 0.6  49.6 ± 0.5